[1,3] shift of a group, calculated barrier (electronic energies, gas phase; closed-shell steps only)

barrier in kcal/mol
Cl[C@H]1[C@@H]2C=N[C@H]1O2 | Cl[C@H]1[C@@H]2N=CO[C@H]12 | 29.7 ± 0.5
O=C=C1SPC1F | O=C1PS/C1=C\F | 43.9 ± 2.1
NP1CNC1=C=O | NP1CNC#CO1 | 53.2 ± 0.6
CC(F)=C=S | CC#CSF | 71.5 ± 2.0